Ring closure (ring of 6), calculated barrier and reaction energy (gas phase, electronic energies; closed-shell steps only; machine-learned potential, ±0.6 kcal/mol)

(barrier, reaction energy; kcal/mol)
C=C(C)/C(C)=C1\C(=C)C1N | CC1=C(C)C2=C(CC1)C2N | 33.5 | -3.5
C=C(F)C#CC(=O)F | FC1=C=C=C(F)OC1 | 71.1 | +67.8
C#CCCC(=O)/C=C(/C)[O-] | CC(=O)C1C=[C-]CCC1=O | 28.8 | +20.7
C#CC#CC1=C(C)CCO1 | CC12C=C=C=C=C1OCC2 | 73.3 | +54.7
C=C(/C=C(/N)N=C=O)SC | CSC1=CC(N)=NC(=O)C1 | 11.5 | -20.7
C#C/C(F)=C(/C)C(C)=S | CC1=C(C)C(F)=C=CS1 | 13.7 | -4.6
CC(F)/C(N=N)=N/C#N | CC(F)C1=NNN=C=N1 | 38.1 | +36.8